Isomers, calculated energies in kcal/mol (gas phase, no zero-point energy; best shapes found; from a machine-learned potential, ±0.5 kcal/mol)

CCC1(CO)CS1 < C=C(CO)SCC < C=C(S)COCC < CCSC1(C)CO1
0.0, 7.0, 13.7, 15.7

CSC(=O)[O-] < COC(=O)[S-] < [CH2-]SC(=O)O < [CH2-][SH+]C(=O)[O-]
0.0, 12.3, 50.4, 53.6

CC(N)CC(=S)Cl < CC(N)/C=C(\S)Cl < C[C@@H]1C[C@@](S)(Cl)N1 < CC([NH3+])/C=C(/[S-])Cl
0.0, 6.2, 11.1, 25.9

CC(Cl)C1=C([S-])C[NH2+]C1=O < CC(Cl)/C=C1\NCC(=S)O1 < CC(Cl)C#COC(=S)CN < CC(Cl)C#CO/C(S)=C\N < CC(Cl)/[C-]=C1/[NH2+]CC(=S)O1 < CC(Cl)C(=C=O)S[C-]1C[NH2+]1
0.0, 4.5, 53.3, 58.7, 75.0, 76.2